Computed reactions, easiest found (electronic energies, gas phase; reactants and products apart; closed-shell steps only; from a machine-learned potential)

reaction, barrier, reaction energy (kcal/mol)
CS(=O)/C=C\C(O)CCO>>C[S+](O)/C=C\[C-](O)CCO,46.6 ± 0.7,18.4 ± 0.7
CS(=O)/C=C\C(O)CCO>>C[S+](O)/[C-]=C\C(O)CCO,49.0 ± 0.7,34.4 ± 0.7
CS(=O)/C=C\C(O)CCO>>CS(=O)CC(C=O)CCO,68.2 ± 0.7,-7.6 ± 0.7
CS(=O)/C=C\C(O)CCO>>C[S+](O)[CH-]C1C(O)C1CO,73.3 ± 0.7,32.6 ± 0.7
CS(=O)/C=C\C(O)CCO>>CS(=O)CC1OCCC1O,74.5 ± 0.7,-15.2 ± 0.7
CN=C=CC(=N)[SiH2]O>>C/N=C/C=C1/N[SiH]1O,43.1 ± 0.6,-6.4 ± 0.6
CN=C=CC(=N)[SiH2]O>>C/N=C1/CC(=N)[SiH2]O1,44.5 ± 0.6,-13.8 ± 0.6
CN=C=CC(=N)[SiH2]O>>CNC1=CC(=N)[SiH2]O1,47.1 ± 0.6,-16.6 ± 0.6
CN=C=CC(=N)[SiH2]O>>CN=C=C=C(N)[SiH2]O,55.9 ± 0.6,11.2 ± 0.6
CN=C=CC(=N)[SiH2]O>>CN/C(=C\C#N)[SiH2]O,61.1 ± 0.6,-25.2 ± 0.6
C[Si](N)(N)P.N#CC(=O)N1NN1>>C[Si@@](N)(P)N[C@](O)(C#N)N1NN1,24.9 ± 0.8,-12.4 ± 0.8
C[Si](N)(N)P.N#CC(=O)N1NN1>>C[Si](N)(N)/N=C(\P)C(=O)N1NN1,36.0 ± 0.8,-24.2 ± 0.8
C[Si](N)(N)P.N#CC(=O)N1NN1>>C[Si](N)(N)PC(=N)C(=O)N1NN1,52.5 ± 0.8,-19.1 ± 0.8
C/C=C(\CC)[SiH2]CN>>C/C=C(\CC)[SiH-]C[NH3+],57.6 ± 0.6,46.3 ± 0.6
C/C=C(\CC)[SiH2]CN>>C=N.CCC(=[SiH2])CC,59.0 ± 0.6,47.2 ± 0.6
C/C=C(\CC)[SiH2]CN>>C/C=C(\CC)C[SiH2]N,72.9 ± 0.7,-25.4 ± 0.6
C/C=C(\CC)[SiH2]CN>>C.C=CC(=C)[SiH2]CN,81.6 ± 0.6,19.0 ± 0.6
C/C=C(\CC)[SiH2]CN>>CCC1(CC)NC[SiH2]1,93.8 ± 0.6,9.9 ± 0.6
C=C[C@@H](SC#N)[C@H]1CO1>>S=C=NC/C=C/C1CO1,22.8 ± 0.6,-4.7 ± 0.6
C=C[C@@H](SC#N)[C@H]1CO1>>S=C=NC/C=C\C1CO1,24.8 ± 0.6,-3.9 ± 0.6
C=C[C@@H](SC#N)[C@H]1CO1>>C=C=CC1CO1.N=C=S,54.6 ± 0.6,26.0 ± 0.6
C=C[C@@H](SC#N)[C@H]1CO1>>C=C/C(=C\CO)SC#N,63.1 ± 0.6,-12.4 ± 0.6
C=C[C@@H](SC#N)[C@H]1CO1>>C=CC(SC#N)C(C)=O,64.1 ± 2.1,-28.6 ± 0.6
O=C(O)C(O)/C=C\S>>O.O=C(O)/C=C/C=S,33.2 ± 0.6,7.4 ± 0.6